Calculated barriers for different R in [R]C(=O)CCC(=O)SC (gas phase, no zero-point energy; lowest routes found; machine-learned potential, ±0.7 kcal/mol)

R = cyano: CSC(=O)CCC(=O)C#N → CSC1=CCC(O)(C#N)O1

barrier, reaction energy (kcal/mol)
- silyl  45.3  15.6
- isopropenyl  47.5  18.6
- cyano  51.6  15.9
- trifluoromethyl  49.7  11.2
- H  49.6  14.3